Calculated reaction energies (electronic energies, gas phase; relative to separate molecules; ±2 kJ/mol)

# N#CCC=C=O.NN

| product | reaction energy (kJ/mol) |
|---|---|
| N#CC/C=C(\[O-])[NH2+]N | -26 |
| N#CCC([C]O)NN | 110 |
| N=C(CC=C=O)NN | -77 |